Loss of ethane, calculated (gas phase, no zero-point energy; closed-shell steps only; machine-learned potential)

(barrier; kcal/mol)
CCCCB(N)CC>>CC.NB1CCCC1  65.0 ± 0.6
CCS/C=C(\C)N(C)CN>>C=C(C=S)N(C)CN.CC  66.5 ± 2.1
CCCCB(N)CC>>CC.CCCCB=N  79.7 ± 0.6
CCCC(C(=O)OC)=C(C)C>>C=C(C)C(=C)C(=O)OC.CC  81.1 ± 2.0
CCN(CC)CC(C)NS>>CC.CC/N=C/C(C)NS  86.6 ± 2.1
CCPC(C)CC>>C/C=P/CC.CC  90.4 ± 0.5
CCOC(O)CF>>CC.O=C(O)CF  91.0 ± 2.1
CCC(O)C(C)(C)COSC>>CC.CSOCC(C)(C)C=O  94.5 ± 0.8
CCCNC#CN>>C=NC#CN.CC  101.7 ± 0.5
CCC(N)C(=O)C(=S)NO>>CC.N=CC(=O)C(=S)NO  114.3 ± 0.8
CC[C@]1(C)OCNC[C@H]1Cl>>CC.CC1=C(Cl)CNCO1  117.5 ± 0.7